[1,2] hydrogen shift, calculated reaction energy and barrier (electronic energies, gas phase; closed-shell steps only)

(reaction energy, barrier; kcal/mol)
CC(C)([NH2+][O-])C(=O)F>>CC(C)(NO)C(=O)F  -21 ± 1  29 ± 1
C[C@@H](F)[Si@@]1(C)NC=CO1>>C[C@@H](F)[Si@@]1(C)NC[C]O1  +49 ± 1  64 ± 1
CN(O)C(C)(C)C(C)(C)C>>C[NH+]([O-])C(C)(C)C(C)(C)C  +13 ± 1  44 ± 1
CS/C(C)=C(/C)NOCCCl>>C/[S+]=C(/C)C(C)[N-]OCCCl  +46 ± 2  69 ± 1
CC1=CC(N=S)NS1>>Cc1c/c(=[NH+]/[S-])[nH]s1  -33 ± 2  26 ± 2
C=C1N=NCN1C>>C=C1[N-]NC=[N+]1C  +8 ± 1  50 ± 1